Calculated reaction path (gas phase, electronic energies; ±3 kJ/mol)

C=C(C)c1c[nH]oc1=O → C=C(C)C1(C=N)OC1=O ([3,3] sigmatropic shift)

16
reactant, positions in Å
C 0.71 1.77 -0.83
C -0.01 0.65 -0.76
C -0.97 0.24 -1.84
C 0.11 -0.25 0.39
C 1.21 -0.54 1.12
N 0.95 -1.52 2.06
O -0.44 -1.75 2.04
C -0.98 -1.03 0.98
O -2.14 -1.13 0.70
H 1.37 2.07 -0.02
H 0.65 2.42 -1.70
H -1.98 0.15 -1.44
H -0.70 -0.74 -2.25
H -0.96 0.97 -2.65
H 2.22 -0.18 1.02
H 1.21 -1.32 3.02

16
transition state, 182 kJ/mol above the reactant
C 0.84 1.64 -0.75
C -0.03 0.61 -0.66
C -1.15 0.46 -1.65
C 0.16 -0.35 0.41
C 1.36 -0.57 1.09
N 1.44 -1.21 2.24
O -0.58 -1.99 1.91
C -0.89 -1.33 0.84
O -1.93 -1.50 0.23
H 1.63 1.79 -0.02
H 0.75 2.37 -1.55
H -2.11 0.55 -1.15
H -1.14 -0.52 -2.12
H -1.07 1.23 -2.41
H 2.30 -0.39 0.58
H 0.66 -0.99 2.85

16
product, +29 kJ/mol relative to the reactant
C 0.89 1.51 -0.68
C -0.09 0.61 -0.56
C -1.44 0.77 -1.18
C 0.14 -0.60 0.27
C 1.53 -0.95 0.69
N 1.92 -1.07 1.89
O -1.74 -1.47 1.78
C -0.96 -1.31 0.90
O -0.63 -1.87 -0.25
H 1.86 1.38 -0.21
H 0.73 2.42 -1.23
H -2.22 0.76 -0.41
H -1.65 -0.06 -1.86
H -1.50 1.70 -1.72
H 2.25 -1.10 -0.12
H 1.15 -0.90 2.54

Changing bonds at start, saddle and product (Å; atoms numbered as listed): N6-O7 1.41, 2.18, 3.69; C4-O9 2.44, 2.40, 1.58


BCC[C@H]1C[C@H]1C(=O)O → O=C[C@@H]1C[C@@H]1CCBO

20
reactant, positions in Å
B -0.29 1.77 -1.30
C -1.41 0.79 -0.83
C -1.05 -0.69 -0.60
C -0.63 -0.92 0.83
C 0.43 -1.91 1.21
C 0.73 -0.44 1.31
C 1.62 0.16 0.29
O 2.36 -0.42 -0.46
O 1.48 1.52 0.25
H 0.50 1.38 -2.11
H -0.37 2.94 -1.08
H -2.09 0.86 -1.69
H -1.99 1.17 0.02
H -1.91 -1.33 -0.81
H -0.25 -0.99 -1.28
H -1.41 -0.77 1.55
H 0.94 -2.43 0.41
H 0.32 -2.45 2.13
H 0.76 0.05 2.27
H 2.11 1.83 -0.40

20
transition state, 87 kJ/mol above the reactant
B 0.17 1.41 -0.94
C -1.35 0.97 -0.74
C -1.43 -0.54 -0.49
C -0.67 -1.00 0.74
C 0.47 -1.97 0.62
C 0.74 -0.56 1.06
C 1.56 0.36 0.23
O 2.74 0.40 0.07
O 0.84 1.82 0.40
H 0.85 0.31 -1.10
H 0.54 2.13 -1.83
H -1.95 1.22 -1.61
H -1.78 1.51 0.11
H -2.47 -0.87 -0.38
H -1.04 -1.06 -1.37
H -1.28 -1.10 1.63
H 0.77 -2.23 -0.38
H 0.60 -2.75 1.36
H 0.96 -0.40 2.10
H 1.57 2.43 0.23

20
product, -119 kJ/mol relative to the reactant
B -0.17 1.97 -0.57
C -1.48 1.11 -0.46
C -1.22 -0.40 -0.58
C -0.53 -0.95 0.64
C 0.27 -2.20 0.60
C 0.98 -0.87 0.86
C 1.88 -0.38 -0.19
O 2.87 0.29 0.02
O 0.15 2.83 0.42
H 1.62 -0.66 -1.23
H 0.55 1.86 -1.52
H -2.14 1.41 -1.29
H -2.02 1.32 0.46
H -2.16 -0.93 -0.70
H -0.64 -0.61 -1.48
H -1.07 -0.78 1.56
H 0.44 -2.64 -0.37
H 0.22 -2.89 1.42
H 1.32 -0.66 1.86
H 0.98 3.28 0.26

Bond lengths, start to saddle to product (Å; atoms in order): B1-H10 1.20, 1.31, 3.25; C7-O9 1.37, 1.64, 3.70; B1-O9 2.36, 1.56, 1.35; C7-H10 2.91, 1.50, 1.10


C/C=N/C(C)(C)CF → C=CNC(C)(C)CF ([1,3] hydrogen shift)

20
reactant, positions in Å
C 2.76 1.21 0.30
C 1.46 0.69 -0.21
N 0.62 0.15 0.58
C -0.67 -0.34 0.07
C -0.84 -0.35 -1.44
C -0.84 -1.74 0.63
C -1.73 0.55 0.71
F -1.66 1.84 0.20
H 3.59 0.73 -0.21
H 2.84 1.04 1.37
H 2.83 2.28 0.09
H 1.28 0.79 -1.28
H -0.79 0.65 -1.87
H -1.82 -0.76 -1.69
H -0.08 -0.97 -1.92
H -0.07 -2.40 0.23
H -0.74 -1.73 1.72
H -1.82 -2.15 0.37
H -2.72 0.16 0.49
H -1.56 0.61 1.78

20
transition state, 282 kJ/mol above the reactant
C 2.59 1.35 0.25
C 1.64 0.64 -0.54
N 0.84 0.01 0.30
C -0.55 -0.38 0.05
C -0.85 -0.49 -1.44
C -0.80 -1.70 0.76
C -1.44 0.68 0.68
F -1.27 1.90 0.06
H 3.60 1.50 -0.12
H 1.69 0.49 1.16
H 2.16 2.25 0.68
H 1.53 0.55 -1.61
H -0.75 0.47 -1.94
H -1.88 -0.84 -1.58
H -0.18 -1.21 -1.91
H -0.17 -2.48 0.33
H -0.56 -1.62 1.82
H -1.84 -2.01 0.66
H -2.49 0.40 0.58
H -1.20 0.80 1.74

20
product, +27 kJ/mol relative to the reactant
C 2.60 1.62 0.20
C 1.58 0.93 -0.33
N 0.90 -0.11 0.31
C -0.50 -0.41 0.02
C -0.66 -0.78 -1.45
C -0.88 -1.59 0.90
C -1.42 0.75 0.37
F -1.19 1.84 -0.45
H 3.12 2.35 -0.40
H 1.11 -0.16 1.30
H 2.93 1.46 1.22
H 1.26 1.11 -1.34
H -0.44 0.06 -2.11
H -1.69 -1.08 -1.64
H -0.00 -1.61 -1.69
H -0.24 -2.43 0.68
H -0.77 -1.34 1.96
H -1.92 -1.88 0.73
H -2.47 0.46 0.24
H -1.26 1.07 1.40

Bond lengths, start to saddle to product (Å; atoms in order): C1-H10 1.09, 1.54, 2.56; N3-H10 2.52, 1.30, 1.01